Isomers, calculated energies in kcal/mol (gas phase, no zero-point energy; best shapes found; machine-learned potential)

| isomer | energy |
|---|---|
| CC(CN)C1=NSC1(C)C | 0.0 |
| C=C(C)/C(=[NH+]/[S-])C(C)CN | 7.6 ± 2.1 |
| CC(C)=C(N=S)C(C)CN | 19.0 ± 2.1 |

| isomer | energy |
|---|---|
| C[C@@H]1NCS[C@@]1(C)CO | 0.0 |
| CC1(CO)CCNCS1 | 6.0 ± 0.7 |
| CC1(SCN)CCOC1 | 12.1 ± 0.6 |
| C=CC(C)(CO)SCN | 18.8 ± 0.6 |
| C[C@@]1(CO)C[C@@H]1SCN | 22.6 ± 0.6 |
| C[C@@H]1OC[C@@]1(C)SCN | 26.3 ± 0.6 |

| isomer | energy |
|---|---|
| C=NC(=C)C(C)N(C)C | 0.0 |
| CC(C1=NCC1)N(C)C | 0.8 ± 0.6 |
| CCN=C=C(C)N(C)C | 5.6 ± 0.6 |

| isomer | energy |
|---|---|
| C[C@@H]1CC[C@@](C)(C=O)N1C=N | 0.0 |
| C=C(C=O)N(C=N)C(C)CC | 19.9 ± 0.8 |
| CCC(C)N1C=[NH+]C/C1=C/[O-] | 30.4 ± 0.8 |